Calculated relative energies of isomers, kJ/mol (gas phase, electronic energies; best shapes found; ±3 kJ/mol)

isomer,energy
C=C(OC)/C(Br)=C(\C)CC,0
CCC1(C)CC(OC)=C1Br,14
C=C(CC)/C(Br)=C(\C)OC,16
CO/C(C)=C(\Br)C1(C)CC1,40
C=C(CC)[C@]1(Br)C[C@H]1OC,58

---

isomer,energy
COS(=O)(=O)OCC(=O)O,0
COS(=O)(=O)OC=C(O)O,90
COS1(=O)(O)OCC(=O)O1,173